Computed reactions, easiest found (electronic energies, gas phase; products apart; closed-shell steps only; from a machine-learned potential)

CCCOC(S)CC
→ CCC=S.CCCO: Ea = 159 ± 2 kJ/mol, reaction energy 74 ± 2 kJ/mol
→ C/C=C/OCCC.S: Ea = 240 ± 2 kJ/mol, reaction energy 83 ± 2 kJ/mol
→ C/C=C\S.CCCO: Ea = 308 ± 2 kJ/mol, reaction energy 76 ± 2 kJ/mol
→ CC.CCCOC=S: Ea = 344 ± 2 kJ/mol, reaction energy 43 ± 2 kJ/mol
→ CCCOC(C)CS: Ea = 371 ± 2 kJ/mol, reaction energy 7 ± 2 kJ/mol

C[C@@H]1S[C@@]1(F)Cl
→ C/C(S)=C(\F)Cl: Ea = 225 ± 9 kJ/mol, reaction energy 3 ± 2 kJ/mol
→ C=CC(F)(S)Cl: Ea = 245 ± 2 kJ/mol, reaction energy 12 ± 2 kJ/mol

O[C@@H]([C@@H]1CO1)[C@@H](O)Cc1ccc(Cl)cc1
→ CC(=O)[C@H](O)[C@@H](O)Cc1ccc(Cl)cc1: Ea = 272 ± 10 kJ/mol, reaction energy -122 ± 4 kJ/mol

CC1(N)CC/C(=C/F)O1
→ CC(=N)CCC(=O)CF: Ea = 157 ± 3 kJ/mol, reaction energy -16 ± 3 kJ/mol
→ CC(=N)CC/C(O)=C/F: Ea = 179 ± 3 kJ/mol, reaction energy 21 ± 3 kJ/mol
→ C=C(N)CC/C(O)=C/F: Ea = 192 ± 3 kJ/mol, reaction energy 48 ± 3 kJ/mol
→ C=C(N)CCC(=O)CF: Ea = 198 ± 3 kJ/mol, reaction energy 12 ± 3 kJ/mol
→ C/C(N)=C\CC(=O)CF: Ea = 263 ± 3 kJ/mol, reaction energy 8 ± 3 kJ/mol

NN1C(F)CCCC1(O)O
→ NN1C(=O)CCCC1F.O: Ea = 164 ± 3 kJ/mol, reaction energy -7 ± 3 kJ/mol
→ NNC(F)CCCC(=O)O: Ea = 172 ± 3 kJ/mol, reaction energy -6 ± 3 kJ/mol
→ F.NN1C=CCCC1(O)O: Ea = 197 ± 3 kJ/mol, reaction energy 73 ± 3 kJ/mol
→ CCCC(F)N(N)C(=O)O: Ea = 335 ± 3 kJ/mol, reaction energy -27 ± 3 kJ/mol
→ NNC(F)CCC=C(O)O: Ea = 364 ± 3 kJ/mol, reaction energy 97 ± 3 kJ/mol

CO[C@@H](O)[C@@H](O)CCCl
→ CO.O=CC(O)CCCl: Ea = 199 ± 3 kJ/mol, reaction energy 65 ± 3 kJ/mol
→ CCCl.COC(O)C=O: Ea = 414 ± 3 kJ/mol, reaction energy 78 ± 3 kJ/mol

C#CC[C@@H](O)[C@H](O)CC(=O)O
→ C#CC[C@H]1OC(O)(O)C[C@H]1O: Ea = 184 ± 2 kJ/mol, reaction energy 39 ± 2 kJ/mol
→ C#CCC(O)C=O.C=C(O)O: Ea = 194 ± 2 kJ/mol, reaction energy 182 ± 2 kJ/mol
→ C=C=C.O=CC(O)CC(=O)O: Ea = 198 ± 2 kJ/mol, reaction energy 76 ± 2 kJ/mol
→ O[C@@H]1C=C=CC(O)(O)C[C@H]1O: Ea = 293 ± 2 kJ/mol, reaction energy 96 ± 2 kJ/mol
→ C#CC[C@@H](O)[C@@H](C)O.O=C=O: Ea = 335 ± 2 kJ/mol, reaction energy -17 ± 2 kJ/mol
→ C=C1C[C@H]([C@H](O)CC(=O)O)O1: Ea = 341 ± 3 kJ/mol, reaction energy -29 ± 2 kJ/mol
→ C#CC[C@@H](O)[C@H](O)C=C(O)O: Ea = 342 ± 2 kJ/mol, reaction energy 90 ± 2 kJ/mol
→ C#CC/C=C(/O)CC(=O)O.O: Ea = 343 ± 2 kJ/mol, reaction energy 63 ± 2 kJ/mol
→ O=C(O)C[C@H]1OC=CC[C@H]1O: Ea = 350 ± 2 kJ/mol, reaction energy -99 ± 2 kJ/mol
→ O=C1C=C(O)C[C@@H](O)[C@H](O)C1: Ea = 390 ± 2 kJ/mol, reaction energy -58 ± 2 kJ/mol

C/N=C1\CCC(=S)C1SC#N
→ C/N=C1/C=C(SN=C=S)CC1: Ea = 84 ± 3 kJ/mol, reaction energy 0 ± 3 kJ/mol
→ CN(N=C=S)C1=CC(=S)CC1: Ea = 153 ± 3 kJ/mol, reaction energy 54 ± 3 kJ/mol

C/N=C1\CCCSS1
→ CNC(=S)CCC=S: Ea = 232 ± 2 kJ/mol, reaction energy 19 ± 2 kJ/mol
→ C=NC(=S)CCCS: Ea = 303 ± 2 kJ/mol, reaction energy 65 ± 2 kJ/mol
→ C=NC(=C)SSCC: Ea = 379 ± 2 kJ/mol, reaction energy 68 ± 2 kJ/mol

Nc1ccc(C[C@@H](O)[C@@H](O)CCO)cc1
→ N=C1C=CC(C[C@@H](O)[C@@H](O)CCO)=CC1: Ea = 339 ± 4 kJ/mol, reaction energy 112 ± 4 kJ/mol
→ CCO.Nc1ccc(CC(O)C=O)cc1: Ea = 379 ± 4 kJ/mol, reaction energy 72 ± 4 kJ/mol

CC1=C([SiH3])C(=N)NC1
→ CC1C=[NH+]C([NH-])=C1[SiH3]: Ea = 210 ± 2 kJ/mol, reaction energy 161 ± 2 kJ/mol
→ CC1=C([SiH3])C(N)=NC1: Ea = 216 ± 2 kJ/mol, reaction energy -10 ± 2 kJ/mol
→ C/C(CN)=C(\[SiH3])C#N: Ea = 309 ± 2 kJ/mol, reaction energy 46 ± 2 kJ/mol
→ Cc1c[nH]c(N)c1[SiH3]: Ea = 358 ± 2 kJ/mol, reaction energy -29 ± 2 kJ/mol
→ C/C(=C\[SiH3])CN=C=N: Ea = 397 ± 2 kJ/mol, reaction energy 103 ± 2 kJ/mol
→ C[C@@H]1CN2C(=N)[C@]12[SiH3]: Ea = 436 ± 9 kJ/mol, reaction energy 244 ± 2 kJ/mol

OB(O)[C@@H](O)[C@@H](O)Cc1ccc(C(F)(F)F)cc1
→ O.OB(O)/C(O)=C/Cc1ccc(C(F)(F)F)cc1: Ea = 284 ± 5 kJ/mol, reaction energy 39 ± 5 kJ/mol
→ Cc1ccc(C(F)(F)F)cc1.O=CC(O)B(O)O: Ea = 368 ± 5 kJ/mol, reaction energy 57 ± 5 kJ/mol
→ O=CCc1ccc(C(F)(F)F)cc1.OCB(O)O: Ea = 411 ± 5 kJ/mol, reaction energy 86 ± 5 kJ/mol